[R]C(O)(C#N)CBr: computed barriers for 5 substituents R (electronic energies, gas phase; products apart; closed-shell steps only; lowest routes found; ±2 kJ/mol)

R = 4-aminophenyl: N#CC(O)(CBr)c1ccc(N)cc1 → Nc1ccc(C(=O)CBr)cc1.[C-]#[NH+]

R,barrier relative to R = H / kJ/mol,reaction energy / kJ/mol
fluoro,-14,80
4-cyanophenyl,-35,116
hydroxymethyl,15,127
4-aminophenyl,-29,110
H,0,138
(R = H: 281 kJ/mol)